Calculated reaction path (electronic energies, gas phase; ±0.6 kcal/mol)

O=CC1=C(O)OCC1 → O=C1OCC/C1=C/O ([1,5] hydrogen shift)

Start (Å)
O 0.05 1.56 2.32
C 0.49 0.50 1.82
C 0.15 0.08 0.52
C -0.71 0.86 -0.21
O -1.27 1.97 0.16
O -1.01 0.41 -1.42
C -0.15 -0.75 -1.66
C 0.46 -1.15 -0.30
H 1.17 -0.13 2.42
H -0.91 2.10 1.09
H -0.78 -1.51 -2.10
H 0.61 -0.43 -2.37
H 1.52 -1.36 -0.40
H -0.02 -2.04 0.10

Saddle point (Å), 1 kcal/mol above the start
O -0.02 1.61 2.24
C 0.46 0.52 1.79
C 0.15 0.07 0.51
C -0.72 0.87 -0.22
O -1.24 1.95 0.19
O -1.01 0.41 -1.43
C -0.16 -0.75 -1.66
C 0.46 -1.15 -0.30
H 1.12 -0.05 2.44
H -0.79 2.01 1.21
H -0.78 -1.52 -2.10
H 0.60 -0.44 -2.37
H 1.52 -1.36 -0.41
H -0.02 -2.05 0.09

Product (Å), -9 kcal/mol from the start
O 0.11 1.64 2.27
C 0.50 0.50 1.69
C 0.08 0.09 0.49
C -0.85 0.90 -0.29
O -1.40 1.93 0.06
O -1.05 0.34 -1.49
C -0.13 -0.76 -1.68
C 0.38 -1.16 -0.29
H 1.21 -0.05 2.29
H -0.54 2.06 1.66
H -0.67 -1.55 -2.19
H 0.67 -0.40 -2.32
H 1.44 -1.42 -0.32
H -0.17 -2.01 0.09

Bond lengths, start to saddle to product (Å; atoms in order): O5–H10 1.01, 1.12, 1.82; O1–H10 1.65, 1.34, 0.98


C[C@H]1C(=S)OC[C@H]1F → CC1=C(S)OCC1F

Start (Å)
C 1.33 0.62 -1.21
C 0.60 -0.04 -0.06
C 0.15 0.89 1.05
S 0.88 2.23 1.58
O -0.98 0.42 1.59
C -1.41 -0.78 0.91
C -0.68 -0.77 -0.41
F -1.42 -0.02 -1.32
H 0.68 1.33 -1.72
H 2.19 1.17 -0.83
H 1.67 -0.12 -1.93
H 1.26 -0.78 0.42
H -1.12 -1.64 1.51
H -2.49 -0.74 0.80
H -0.54 -1.76 -0.84

Saddle point (Å), 63 kcal/mol above the start
C 1.32 0.58 -1.32
C 0.35 0.18 -0.27
C 0.16 0.80 0.98
S 1.22 1.92 1.75
O -0.92 0.32 1.63
C -1.42 -0.81 0.91
C -0.77 -0.78 -0.46
F -1.65 -0.25 -1.41
H 0.80 1.13 -2.10
H 2.09 1.22 -0.90
H 1.79 -0.29 -1.79
H 1.28 0.20 1.06
H -1.14 -1.71 1.46
H -2.50 -0.74 0.85
H -0.49 -1.77 -0.83

Product (Å), 13 kcal/mol from the start
C 1.28 0.42 -1.37
C 0.29 0.12 -0.31
C 0.23 0.59 0.94
S 1.31 1.70 1.77
O -0.86 0.20 1.67
C -1.55 -0.77 0.86
C -0.95 -0.69 -0.54
F -1.81 -0.01 -1.41
H 0.79 0.85 -2.25
H 2.02 1.13 -1.02
H 1.81 -0.48 -1.70
H 2.36 0.88 1.76
H -1.39 -1.75 1.30
H -2.61 -0.53 0.85
H -0.79 -1.67 -0.99

Changing bonds at start, saddle and product (Å; atoms numbered as listed): C2–H12 1.10, 1.62, 3.04; S4–H12 3.24, 1.85, 1.34


C/C=C(S)/C(=C/F)C(/Cl)=C/F → C/C=C1\SC(F)\C1=C(\Cl)CF

Start (Å)
C -2.75 0.42 -1.37
C -1.27 0.31 -1.18
C -0.64 -0.02 -0.04
S -1.54 -0.27 1.46
C 0.82 -0.15 0.03
C 1.42 -0.97 -0.84
F 2.75 -1.11 -0.91
C 1.57 0.61 1.05
Cl 1.21 2.28 1.21
C 2.50 0.03 1.82
F 3.19 0.72 2.73
H -3.06 -0.12 -2.26
H -3.05 1.46 -1.50
H -3.30 0.01 -0.52
H -0.64 0.55 -2.03
H -0.61 -1.03 2.05
H 0.89 -1.57 -1.56
H 2.75 -1.01 1.76

Saddle point (Å), 48 kcal/mol above the start
C -2.77 0.90 -0.93
C -1.30 0.66 -1.00
C -0.66 -0.26 -0.26
S -1.28 -1.33 0.93
C 0.85 -0.43 -0.35
C 1.36 -1.52 -0.92
F 2.67 -1.75 -0.96
C 1.61 0.47 0.49
Cl 1.57 2.15 0.25
C 1.85 -0.07 1.84
F 2.37 0.84 2.72
H -3.29 0.46 -1.78
H -2.98 1.97 -0.94
H -3.19 0.47 -0.02
H -0.71 1.23 -1.70
H 0.86 -0.42 2.21
H 0.77 -2.28 -1.42
H 2.50 -0.95 1.79

Product (Å), -7 kcal/mol from the start
C -3.04 0.81 -1.10
C -1.63 0.94 -0.63
C -0.87 -0.10 -0.26
S -1.25 -1.85 -0.23
C 0.50 -0.29 0.19
C 0.49 -1.79 0.32
F 0.69 -2.25 1.60
C 1.53 0.53 0.47
Cl 1.37 2.24 0.29
C 2.86 0.06 0.94
F 3.82 0.32 -0.02
H -3.13 1.16 -2.13
H -3.70 1.43 -0.49
H -3.39 -0.22 -1.06
H -1.18 1.92 -0.59
H 3.15 0.59 1.85
H 1.17 -2.34 -0.33
H 2.83 -1.01 1.13

Bond lengths, start to saddle to product (Å; atoms in order): S4–H16 1.34, 2.65, 5.44; S4–C6 3.82, 3.23, 1.83; C10–H16 3.30, 1.12, 1.09